Easiest reactions found, calculated (gas phase, electronic energies; reactants and products apart; closed-shell steps only; machine-learned potential)

reactant: C=C=C1OCCCCN1C
product: C=CCCO/C(C=C)=N/C
barrier: 59.7 ± 0.8 kcal/mol
reaction energy: -14.0 ± 0.7 kcal/mol

reactant: C=C=C1OCCCCN1C
product: CN1CCCC2CC=C1O2
barrier: 113.3 ± 0.7 kcal/mol
reaction energy: -19.5 ± 0.7 kcal/mol

reactant: C=NC1C(=S)C(CF)=C1CC
product: C=N/C=C(\CC)C(=C=S)CF
barrier: 24.1 ± 0.8 kcal/mol
reaction energy: 0.3 ± 0.8 kcal/mol

reactant: C=NC1C(=S)C(CF)=C1CC
product: CC=C=C(CF)C(=S)/C=N/C
barrier: 56.0 ± 0.8 kcal/mol
reaction energy: 8.2 ± 0.8 kcal/mol

reactant: C=NC1C(=S)C(CF)=C1CC
product: CCC1=C(CF)C2SCN=C12
barrier: 61.1 ± 0.8 kcal/mol
reaction energy: -4.4 ± 0.8 kcal/mol

reactant: C=NC1C(=S)C(CF)=C1CC
product: C=N[C@@H]1[C@]2(CC)/C(=C\F)[C@]12S
barrier: 61.6 ± 0.8 kcal/mol
reaction energy: 36.0 ± 0.8 kcal/mol

reactant: C=NC1C(=S)C(CF)=C1CC
product: C=NC1=C(CC)C(CF)=C1S
barrier: 81.0 ± 0.8 kcal/mol
reaction energy: 33.2 ± 0.8 kcal/mol

reactant: C[C@@]1(N=N)NC(=O)[C@@H]1Cl
product: C/C(N)=C/C(=O)Cl.N#N
barrier: 32.8 ± 0.7 kcal/mol
reaction energy: -66.5 ± 0.6 kcal/mol

reactant: C[C@@]1(N=N)NC(=O)[C@@H]1Cl
product: CC(=N)C(Cl)C=O.N#N
barrier: 40.1 ± 0.7 kcal/mol
reaction energy: -42.0 ± 0.6 kcal/mol

reactant: C[C@@]1(N=N)NC(=O)[C@@H]1Cl
product: C/C(=C/Cl)N=N.N=C=O
barrier: 46.5 ± 0.6 kcal/mol
reaction energy: 8.6 ± 0.6 kcal/mol

reactant: C[C@@]1(N=N)NC(=O)[C@@H]1Cl
product: C[C@@]1(N=N)N=C(O)[C@@H]1Cl
barrier: 65.9 ± 0.6 kcal/mol
reaction energy: 16.4 ± 0.6 kcal/mol

reactant: C[C@@]1(N=N)NC(=O)[C@@H]1Cl
product: C[C-]1[NH+]=C(O)C1Cl.N#N
barrier: 68.0 ± 1.1 kcal/mol
reaction energy: 12.8 ± 0.6 kcal/mol

reactant: C/C=C\C(C)=C(\C)C(=S)CCl
product: CC1=C[C@@H](C)[C@]1(C)C(=S)CCl
barrier: 33.4 ± 0.8 kcal/mol
reaction energy: 6.5 ± 0.8 kcal/mol

reactant: CCC(CN)(C[PH]#[N+][O-])[SiH2]O
product: CCC(CN)(C/P=N/O)[SiH2]O
barrier: 37.3 ± 2.1 kcal/mol
reaction energy: -13.5 ± 2.1 kcal/mol

reactant: CCC(CN)(C[PH]#[N+][O-])[SiH2]O
product: CCC(CN)(C/P=[NH+]/[O-])[SiH2]O
barrier: 37.7 ± 2.1 kcal/mol
reaction energy: -11.2 ± 2.1 kcal/mol

reactant: CCC(CN)(C[PH]#[N+][O-])[SiH2]O
product: CCC1(CN)CPO[SiH2]1.N=O
barrier: 57.1 ± 2.2 kcal/mol
reaction energy: 4.1 ± 2.1 kcal/mol

reactant: N#CC1CN=N1.N=NC1=CCO1
product: N#CC1=NN(C2(N=N)CCO2)C1
barrier: 26.9 ± 0.9 kcal/mol
reaction energy: -39.0 ± 0.8 kcal/mol

reactant: N#CC1CN=N1.N=NC1=CCO1
product: N=NC1(N=C=C2CN=N2)CCO1
barrier: 34.0 ± 0.9 kcal/mol
reaction energy: -5.9 ± 0.8 kcal/mol

reactant: N#CC1CN=N1.N=NC1=CCO1
product: C1N=N[C@@H]1C1=N[C@@H]2COC2=NN1
barrier: 38.1 ± 0.8 kcal/mol
reaction energy: 7.2 ± 0.8 kcal/mol

reactant: C/C(O)=C/N.C=CC/N=C\P
product: CC(O)(C=N)CCC/N=C\P
barrier: 30.9 ± 0.8 kcal/mol
reaction energy: -26.7 ± 0.8 kcal/mol

reactant: C#C/C(=C\C)CN
product: C=C=C(C=C)CN
barrier: 50.0 ± 0.5 kcal/mol
reaction energy: 2.4 ± 0.5 kcal/mol

reactant: C#C/C(=C\C)CN
product: C=C=C=CC.C=N
barrier: 58.0 ± 0.5 kcal/mol
reaction energy: 33.3 ± 0.5 kcal/mol

reactant: C#C/C(=C\C)CN
product: CC=C=C=CCN
barrier: 77.9 ± 0.5 kcal/mol
reaction energy: 9.4 ± 0.5 kcal/mol

reactant: C#C/C(=C\C)CN
product: C=C1NC/C1=C/C
barrier: 78.6 ± 2.1 kcal/mol
reaction energy: -4.5 ± 0.5 kcal/mol

reactant: C#C/C(=C\C)CN
product: CCC1=C=CNC1
barrier: 87.5 ± 0.5 kcal/mol
reaction energy: 20.5 ± 0.5 kcal/mol

reactant: O=C1C[C@@H]2/C(=C\F)[C@@]1(O)[C@H]2O
product: O=CC1CC(=O)C(O)=C1CF
barrier: 21.4 ± 0.8 kcal/mol
reaction energy: -32.5 ± 0.8 kcal/mol

reactant: O=C1C[C@@H]2/C(=C\F)[C@@]1(O)[C@H]2O
product: O=CC1(O)C(=O)CC=C1CF
barrier: 41.5 ± 0.8 kcal/mol
reaction energy: -23.0 ± 0.8 kcal/mol

reactant: O=C1C[C@@H]2/C(=C\F)[C@@]1(O)[C@H]2O
product: O=C1C[C@H](/C=C\F)[C@H](O)C1=O
barrier: 78.9 ± 0.8 kcal/mol
reaction energy: -15.9 ± 0.8 kcal/mol

reactant: C/C=C/CF.C=C(S)CO
product: CC(CCF)CC(=S)CO
barrier: 22.5 ± 0.7 kcal/mol
reaction energy: -28.9 ± 0.7 kcal/mol

reactant: C/C=C/CF.C=C(S)CO
product: CCC(CF)CC(=S)CO
barrier: 24.4 ± 0.7 kcal/mol
reaction energy: -29.4 ± 0.7 kcal/mol

reactant: C/C=C/CF.C=C(S)CO
product: C=C[C@@H](CF)[C@@](C)(S)CO
barrier: 38.3 ± 0.7 kcal/mol
reaction energy: -20.2 ± 0.7 kcal/mol

reactant: C/C=C/CF.C=C(S)CO
product: C=C(CO)SC(C)CCF
barrier: 43.9 ± 0.7 kcal/mol
reaction energy: -21.4 ± 0.7 kcal/mol

reactant: C/C=C/CF.C=C(S)CO
product: C[C@@H]1[C@@H](CF)C[C@]1(S)CO
barrier: 69.9 ± 0.7 kcal/mol
reaction energy: -23.5 ± 0.7 kcal/mol

reactant: C=C(CN)SC1OCN1C
product: C=C(CN)S/C=N\C.C=O
barrier: 33.8 ± 0.7 kcal/mol
reaction energy: 2.5 ± 0.7 kcal/mol

reactant: C=C(CN)SC1OCN1C
product: C=C(CN)S/C=N/C.C=O
barrier: 40.1 ± 0.7 kcal/mol
reaction energy: 2.1 ± 0.7 kcal/mol

reactant: C=C(CN)SC1OCN1C
product: CN1COC1CC(=S)CN
barrier: 44.4 ± 0.7 kcal/mol
reaction energy: -4.7 ± 0.7 kcal/mol

reactant: CC(=S)C1CO1.N=CCC(N)=O
product: C[C@@H](SOC(=N)CC=N)[C@H]1CO1
barrier: 49.1 ± 0.8 kcal/mol
reaction energy: 14.0 ± 0.8 kcal/mol

reactant: CC(=S)C1CO1.N=CCC(N)=O
product: C1CO1.CC(=S)NC(=O)CC=N
barrier: 85.5 ± 0.8 kcal/mol
reaction energy: 2.2 ± 0.8 kcal/mol